Computed activation energies (electronic energies, gas phase; closed-shell steps only; machine-learned potential)

Reactions of COC/N=C(\Cl)CCl

| product | barrier (kJ/mol) |
|---|---|
| C=NC(Cl)CCl.C=O | 208 ± 2 |
| COCN/C(Cl)=C/Cl | 284 ± 2 |
| C=C(Cl)/N=C/OC.Cl | 297 ± 2 |
| C=C(Cl)/N=C\OC.Cl | 304 ± 2 |
| C/N=C(\Cl)CCl.C=O | 337 ± 9 |


Reactions of CNP1C(O)=NCC1CO

| product | barrier (kJ/mol) |
|---|---|
| C[NH2+]P1C([O-])=NCC1CO | 96 ± 3 |
| CN.OCC1C=NC(O)=P1 | 254 ± 3 |
| CNP/C(O)=N\C=C\CO | 267 ± 3 |
| CN1P2[C@@H](CO)CN[C@]12O | 287 ± 3 |
| CNPC(CO)CN=C=O | 304 ± 3 |
| CN/P=C(\CO)C/N=C/O | 377 ± 9 |
| C=O.CNP1CCN=C1O | 384 ± 3 |


Reactions of COC1CCOC(=C(C)C)S1

| product | barrier (kJ/mol) |
|---|---|
| C=CC(OC)SC(=O)C(C)C | 245 ± 3 |
| CO/C=C/COC(S)=C(C)C | 269 ± 3 |
| C=CC(OC)SC(O)=C(C)C | 311 ± 3 |
| COC(=S)CCOC=C(C)C | 377 ± 3 |


Reactions of C=C1COC(CC)C(=O)O1

| product | barrier (kJ/mol) |
|---|---|
| CCC1OCC(=O)CC1=O | 238 ± 2 |
| C=C(C)OC(=O)C(=O)CC | 279 ± 2 |
| C=C.C=C1COC=C(O)O1 | 285 ± 2 |
| CCC(=C=O)OCC(C)=O | 311 ± 2 |
| C=C(CO)OC(=O)/C=C/C | 321 ± 2 |
| C=C(O)COC(=C=O)CC | 329 ± 2 |
| C#CCOC(CC)C(=O)O | 338 ± 2 |
| C=C=COC(CC)C(=O)O | 378 ± 2 |
| O=C1O[C@@H]2CCC[C@@H]1OC2 | 477 ± 2 |